Calculated reaction path (electronic energies, gas phase; ±0.6 kcal/mol)

C=C[C@](C)(O)[C@](C)(O)Cl → C=CC(C)(O)C(C)=O.Cl (loss of hydrogen chloride)

20
reactant, positions in Å
C -2.04 -1.46 -0.71
C -0.93 -0.81 -1.04
C 0.12 -0.37 -0.05
C 1.51 -0.74 -0.56
O -0.09 -0.97 1.22
C -0.04 1.15 0.24
C 0.93 1.70 1.26
O -1.31 1.44 0.68
Cl 0.27 2.04 -1.34
H -2.25 -1.72 0.32
H -2.76 -1.74 -1.46
H -0.74 -0.54 -2.08
H 1.72 -0.26 -1.52
H 2.27 -0.45 0.16
H 1.56 -1.82 -0.71
H 0.06 -1.91 1.12
H 1.95 1.62 0.91
H 0.81 1.15 2.19
H 0.69 2.74 1.43
H -1.94 0.92 0.16

20
transition state, 34 kcal/mol above the reactant
C -2.09 -1.30 -0.60
C -0.85 -0.96 -0.96
C 0.19 -0.47 0.01
C 1.59 -0.68 -0.51
O 0.06 -1.12 1.30
C -0.07 0.95 0.52
C 0.89 1.57 1.45
O -1.18 1.55 0.37
Cl -0.09 1.72 -2.13
H -2.46 -1.20 0.41
H -2.79 -1.68 -1.33
H -0.53 -1.03 -1.99
H 1.74 -0.11 -1.43
H 2.33 -0.38 0.23
H 1.72 -1.74 -0.70
H -0.66 -1.75 1.22
H 1.60 2.11 0.82
H 1.42 0.82 2.03
H 0.38 2.29 2.08
H -1.46 1.37 -0.58

20
product, 1 kcal/mol relative to the reactant
C -1.80 -1.64 0.26
C -0.98 -0.84 -0.42
C 0.36 -0.38 0.10
C 1.45 -0.56 -0.96
O 0.72 -1.02 1.31
C 0.19 1.11 0.43
C 0.04 1.49 1.87
O 0.13 1.93 -0.46
Cl -0.57 1.60 -3.49
H -1.55 -1.99 1.25
H -2.75 -1.94 -0.16
H -1.25 -0.48 -1.40
H 1.19 -0.06 -1.88
H 2.39 -0.17 -0.59
H 1.56 -1.63 -1.17
H 0.83 -1.95 1.12
H 0.96 1.26 2.40
H -0.74 0.89 2.33
H -0.19 2.55 1.94
H -0.23 1.81 -2.26

Bond lengths, start to saddle to product (Å; atoms in order): C6–Cl9 1.84, 2.75, 4.03; O8–H20 0.96, 1.01, 1.84; Cl9–H20 2.89, 2.09, 1.30